[1,2] shift of a group, calculated barrier (electronic energies, gas phase; closed-shell steps only)

barrier in kcal/mol
C=CC12CC(CC)=C(C1)O2 → C=C[C@]12C[C@](CC)([C]O1)C2: 9.0 ± 0.4
CC1=C2CC(N1)O2 → C[C@@]12[C]O[C@@H](C1)N2: 11.5 ± 0.5
C[C@@H]1CN[C@@H]1BO → CC1C[NH+]=C[BH-]1O: 32.4 ± 0.5
COCC(SSC)=C(N)N → COCC([S-])(SC)C(N)=[NH2+]: 36.6 ± 0.7
CCC(C)(Cl)SC=S → CC[C-](C)[S+](Cl)C=S: 48.7 ± 0.6
O=[N+]([O-])c1ccc(CO[O-])cc1 → O=NOc1ccc(CO[O-])cc1: 66.6 ± 0.8
O=CC1C=CCOO1 → O=CC1C=CC[O+]1[O-]: 77.8 ± 0.3
CCC(=C=O)CP(C)CN → C=P(C)(N)CC(=C=O)CC: 79.3 ± 0.7